Computed reactions, easiest found (electronic energies, gas phase; relative to separate molecules; ±0.04 eV)

Reactant: C=C=C(N)NO.O=NCC(=O)Cl
Product: C=C(/C(N)=N/O)C(O)(Cl)CN=O
Barrier: -0.06 eV
Reaction energy: -2.08 eV

Reactant: C=C=C(N)NO.O=NCC(=O)Cl
Product: C=C=C(NO)NC(O)(Cl)CN=O
Barrier: 1.28 eV
Reaction energy: -0.35 eV

Reactant: C=C=C(N)NO.O=NCC(=O)Cl
Product: C#C[C@](N)(NO)[C@](O)(Cl)CN=O
Barrier: 1.60 eV
Reaction energy: -0.35 eV